Calculated reactions, lowest barriers found (gas phase, electronic energies; products apart; ±0.6 kcal/mol)

{"reactant": "CC(C)=C=C1COC1=N", "reactions_kcal_mol": [{"product": "CC(C)C#CCOC#N", "barrier": 52.9, "reaction_energy": 5.5}, {"product": "C=C=C=C(C)C.N=C=O", "barrier": 58.2, "reaction_energy": 0.1, "type": "retro-[2+2] cycloaddition"}, {"product": "C=O.CC(C)=C=C=C=N", "barrier": 63.0, "reaction_energy": 36.2, "type": "retro-[2+2] cycloaddition"}, {"product": "CC(C)=C=CCOC#N", "barrier": 85.5, "reaction_energy": 0.7}]}

* * *

{"reactant": "C=CCO/N=C/ON", "reactions_kcal_mol": [{"product": "C=CCC(N=O)ON", "barrier": 38.0, "reaction_energy": 4.8, "type": "[3,3] sigmatropic shift"}, {"product": "C=C=C.NOCN=O", "barrier": 76.3, "reaction_energy": 42.6}]}